Isomers by computed energy, kcal/mol (gas phase, electronic energies; best shapes found; from a machine-learned potential, ±0.6 kcal/mol)

| isomer | energy |
|---|---|
| CSSN(C)C(C)=N | 0.0 |
| CN/C(C)=N/SSC | 0.8 |
| C/N=C(\C)NSSC | 3.0 |

| isomer | energy |
|---|---|
| C/C=C(\N)C(=O)OC | 0.0 |
| CCC(=N)C(=O)OC | 1.2 |
| CCC1=NC1(O)OC | 45.0 |
| CO/C(O)=C1\NC1C | 58.3 |